Loss of chloride: 4 computed examples (gas phase, electronic energies; products in contact; closed-shell steps only)

(barrier, reaction energy; eV)
- [O-]Cc1ccc(Cl)cc1 → C=C1C=CC(=O)C=C1.[Cl-]: 4.46 ± 0.10, -0.85 ± 0.03
- [O-]CCCl → C1CO1.[Cl-]: 0.19 ± 0.01, -0.61 ± 0.01
- [O-]Cc1ccc(Cl)cc1 → C#C/C=C\C1=COC1.[Cl-]: 3.95 ± 0.03, 2.01 ± 0.03
- [O-]CCCl → CC=O.[Cl-]: 0.75 ± 0.01, -1.96 ± 0.01